Isomers by computed energy, kcal/mol (gas phase, electronic energies; best shapes found; machine-learned potential, ±0.8 kcal/mol)

N#CC1=CCC2(BOB(O)C2)C=C1  0.0
N#Cc1ccc(BCB(O)O)cc1  1.6
N#CC1=C[C@H]2OB(O)CB[C@@H]2C=C1  29.8

NCNC(CN)=C([SiH3])[SiH3]  0.0
NCNC1(C([SiH3])[SiH3])CN1  16.3
NCC([N-]C[NH3+])=C([SiH3])[SiH3]  29.6